Easiest reactions found, calculated (electronic energies, gas phase; relative to separate molecules; ±0.9 kcal/mol)

C1=C2OCP2S1.N=CC[SiH2]O

| product | barrier (kcal/mol) | reaction energy (kcal/mol) |
|---|---|---|
| O[SiH2]C/C=N/P1CO/C1=C/S | 5.4 | -42.2 |